Isomers by computed energy, kcal/mol (gas phase, electronic energies; best shapes found; ±0.5 kcal/mol)

N[C@H]1C(=O)C[C@H]1N  0.0
C=C(O)/C(N)=C/N  0.2
C=C(O)/C(N)=C\N  1.0
CC(N)C(N)=C=O  6.8
NC1=CCC1(N)O  7.6
NC1=C(O)CC1N  11.6
N=C=C(O)CCN  22.9